[1,5] hydrogen shift, calculated (gas phase, electronic energies; closed-shell steps only; from a machine-learned potential)

(barrier, reaction energy; kcal/mol)
C=C(O)N(C)/N=C/O → C=C([O-])/[N+](C)=N\CO: 43.0 ± 0.6, 26.1 ± 0.6
CNC(Cl)/C(C#N)=C/N → CNC(Cl)C(=C=N)C=N: 52.7 ± 0.6, 27.4 ± 0.6
[CH2+]/C=C(\C)CC(N)=O → C=CC(=C)CC(=[NH2+])O: 2.6 ± 0.6, -14.3 ± 0.6
C=C/C=C(/C)NN → C/C=C\C(C)=N\N: 23.8 ± 0.5, -9.1 ± 0.5
C/C=C(C)\C([SiH3])=C/Br → C=C/C(C)=C(/[SiH3])CBr: 40.9 ± 0.6, 0.9 ± 0.6
CN=C=CC(=O)B1C=CNO1 → CN=C=CC(=[OH+])[b-]1ccno1: 70.2 ± 0.8, 15.0 ± 0.8
C=CN1CC(C)=C1S → C/C=[N+]1/CC(C)=C1[S-]: 21.2 ± 0.6, -3.1 ± 0.6
C=C/C(C)=C(\C)CC → C/C=C(C)\C(C)=C\C: 89.5 ± 0.3, -0.2 ± 0.3
CC#CCS/C(C)=C/C(=O)O → C=C(C=C(O)O)SCC#CC: 36.3 ± 0.8, 19.7 ± 0.8
CN=C=CC(=O)B1C=CNO1 → C[N+]#CCC(=O)[b-]1ccno1: 74.6 ± 0.8, 24.1 ± 0.8